Ring closure (ring of 6), calculated (gas phase, no zero-point energy; closed-shell steps only)

reaction energy in eV
C#CC#CC(=C)C(Cl)CO → OCC(Cl)C1=C=C=C=CC1: 2.76 ± 0.04
C=C(Br)/N=C(/C)C=O → CC1=COCC(Br)=N1: -0.36 ± 0.02
C=CC(=S)/C(Br)=C\N=C=O → C=Cc1sc(=O)ncc1Br: -0.59 ± 0.03
C=C/C(F)=N\C(N)CC → CCC1[N-]C(F)=CC[NH2+]1: 1.04 ± 0.03
C=C(CO/C=C/N)[N+](=O)[O-] → C=C1COC(C=[NH2+])ON1[O-]: 1.59 ± 0.09
C=C=C=C(C)C1=CCC1 → CC1=C2CCC2CC#C1: 0.70 ± 0.02